Calculated reactions, lowest barriers found (electronic energies, gas phase; products apart; closed-shell steps only; machine-learned potential)

O=C1C=CSC1
  S=C/C=C1\CO1   Ea = 250 ± 2 kJ/mol   ΔE +218 ± 2 kJ/mol  ([1,5] shift of a group)
  Oc1ccsc1   Ea = 275 ± 2 kJ/mol   ΔE -1 ± 2 kJ/mol  ([1,3] hydrogen shift)
  OC1=C=CSC1   Ea = 318 ± 2 kJ/mol   ΔE +233 ± 2 kJ/mol  ([1,3] hydrogen shift)
  O=C1C[C@H]2S[C@@H]12   Ea = 400 ± 9 kJ/mol   ΔE +116 ± 2 kJ/mol

C=CC(OC/C=C\C(F)F)C(N)=O
  C=CC(OC/C=C\C(F)F)C(=N)O   Ea = 203 ± 4 kJ/mol   ΔE +53 ± 4 kJ/mol  ([1,3] hydrogen shift)
  C/C=C/OC/C=C\C(F)F.N=C=O   Ea = 239 ± 4 kJ/mol   ΔE +55 ± 4 kJ/mol  (loss of isocyanic acid)
  C=C[C@H]1OCC[C@H](C(F)F)NC1=O   Ea = 322 ± 4 kJ/mol   ΔE -51 ± 4 kJ/mol
  C=CC(O)C(N)=O.C=CC=C(F)F   Ea = 326 ± 4 kJ/mol   ΔE +48 ± 4 kJ/mol
  C=CCOC/C=C\C(F)F.N=C=O   Ea = 386 ± 4 kJ/mol   ΔE +77 ± 4 kJ/mol  (loss of isocyanic acid)

C/C(N=O)=N/CCS
  CC1=NCCS[NH+]1[O-]   Ea = 79 ± 9 kJ/mol   ΔE +35 ± 9 kJ/mol
  CC(=N/O)/N=C/CS   Ea = 100 ± 9 kJ/mol   ΔE -81 ± 9 kJ/mol  ([1,5] hydrogen shift)
  C/C(N=O)=[NH+]/CC[S-]   Ea = 114 ± 9 kJ/mol   ΔE +94 ± 9 kJ/mol  ([1,4] hydrogen shift)
  C=NC(C)N=O.C=S   Ea = 197 ± 9 kJ/mol   ΔE +135 ± 9 kJ/mol
  C=C(N=O)NCCS   Ea = 292 ± 9 kJ/mol   ΔE -5 ± 9 kJ/mol  ([1,3] hydrogen shift)